Computed reactions, easiest found (electronic energies, gas phase; reactants and products apart; closed-shell steps only; from a machine-learned potential)

product, barrier, reaction energy (kcal/mol)

Start: C=C(C)C[SiH2]C(C)C
CC(C)[SiH]1CC1(C)C	58.9 ± 0.6	+11.0 ± 0.6
C.C=C[SiH2]CC(=C)C	91.5 ± 2.1	+19.9 ± 0.6  (loss of methane)
CC1CC(C)(C)C[SiH2]1	93.9 ± 0.6	-14.9 ± 0.6
C=C(C)C[SiH](C)CC	104.9 ± 2.1	-11.5 ± 0.6


Start: CB1CCC=NC1
C=C/C=N\CBC	36.6 ± 0.5	+28.2 ± 0.5
C/B=C/N=C\CC	63.8 ± 0.5	+42.1 ± 0.5
CB1CC[C]NC1	79.0 ± 0.5	+34.1 ± 0.5  ([1,2] hydrogen shift)


Start: CCCC(C)(O)N=O
C/C(O)=N/O.C=CC	41.6 ± 0.6	+3.1 ± 0.6  (loss of propene)
C/C(O)=N\O.C=CC	51.3 ± 0.6	+7.2 ± 0.6  (loss of propene)
C=C(CCC)N=O.O	80.2 ± 0.6	+17.9 ± 0.6  (loss of water)
CC/C=C(/C)N=O.O	80.4 ± 0.6	+15.3 ± 0.6  (loss of water)
C.CCCC(=O)N=O	94.2 ± 0.6	+17.8 ± 2.1  (loss of methane)
CC(=O)N=O.CCC	95.1 ± 0.6	+20.1 ± 2.1


Start: C=C(F)C12[CH-][S+]1O2.C=C(N)BC
C[BH-]1CC(F)=C2OSC2CC1=[NH2+]	5.1 ± 0.8	-29.5 ± 0.8
C=C(N)B(C)[C@](C)(F)[C@@]12[CH-][S+]1O2	10.9 ± 0.9	-31.4 ± 0.8  (addition)
C=C(N)B(C)C1SO/C1=C(\C)F	41.2 ± 0.8	-32.2 ± 0.8
C=C(BC)NC/C(F)=C1/CSO1	59.8 ± 0.9	-11.5 ± 0.8


Start: C[C@]1(CS)C[C@@H]2C[C@@H]2O1
CC1=COC(C)(CS)C1	65.7 ± 0.6	-15.1 ± 0.6


Start: NNC1CNS1.O/C=C\NS
N/N=C/C[NH2+][S-].OC/C=N\S	33.9 ± 0.8	-0.4 ± 0.8


Start: N=C(Br)C=S.OC1(F)CS1
N=C(Br)[C@H](S)O[C@@]1(F)CS1	31.0 ± 0.7	-16.1 ± 0.7  (addition)
N/C(Br)=C\S[C@H]1S[C@@]1(O)F	37.8 ± 2.1	-22.3 ± 0.7  (addition)


Start: ON1N[C@]2(Cl)S[C@]12O
ON1[NH+]=C(Cl)C1(O)[S-]	8.4 ± 0.6	+4.0 ± 0.6  (ring opening)
O=C1N(O)NC1(S)Cl	16.2 ± 0.6	-19.4 ± 0.6
ON1NC(=S)C1(O)Cl	22.8 ± 0.6	-20.6 ± 0.6
N[C@]1(Cl)S[C@]1(O)N=O	45.3 ± 0.6	-26.7 ± 0.6
O=C1SC1(Cl)NNO	45.5 ± 0.6	-15.8 ± 0.6


Start: CC(Br)C(O)O.S=C(S)C1CC1
C[C@H](Br)[C@@H](O)OS[C@@H](S)C1CC1	65.1 ± 0.9	+9.0 ± 0.8  (addition)


Start: CC1=CC1(O)O.N[C@H]1N[C@@H]1N=S
C[C@]12N[C@H](N)C=NS[C@H]1C2(O)O	24.5 ± 2.2	-71.2 ± 2.2


Start: C=C[C@H](C#CF)[C@@H](C)NO
C[C@@H](NO)[C@H]1C2=C(F)C[C@H]21	57.4 ± 2.1	+23.8 ± 0.7
CC(NO)C1=CCC(F)=C1	62.0 ± 0.7	-52.7 ± 0.7


Start: CC(O)(S)C#CN
CC(=S)C#CN.O	38.5 ± 0.5	+4.6 ± 0.5  (loss of water)
CC(=O)C#CN.S	39.4 ± 0.5	+4.7 ± 0.5  (loss of hydrogen sulfide)
C[C@]1(O)S[C@@H]1[C]N	42.5 ± 0.6	+4.8 ± 0.5
CC(S)=C=C(N)O	57.5 ± 0.5	-8.6 ± 0.5  ([1,3] shift of a group)
C#CN.CC(=O)S	64.1 ± 0.5	+5.5 ± 0.5
CC(O)(S)C=C=N	75.1 ± 0.5	-13.4 ± 0.5